Computed barriers and reaction energies (gas phase, electronic energies; reactants and products apart; closed-shell steps only)

C[C@@H]1N[C@:1](C)([NH2:2])[NH:3]O[C@H]1C → C[C@H](N[C:1](C)=[NH:2])[C@H](C)O[NH2:3] (rearrangement): broken C1–N3, N2–H4; formed N3–H4; barrier 241 ± 3 kJ/mol; energy change 26 ± 3 kJ/mol

C[C@@H]1O[NH:3][C@@:2](C)(N)[NH:1][C@H]1C → C[C@H](O[NH2:3])[C@H](C)/[N:1]=[C:2](\C)N (rearrangement): broken N1–H4, C2–N3; formed N3–H4; barrier 241 ± 3 kJ/mol; energy change 38 ± 3 kJ/mol

C[C@@H]1N[C@](C)([NH2:1])[NH:2]O[C@H]1C → C[C@@H]1N[C@](C)([NH3+:1])[N-:2]O[C@H]1C ([1,3] hydrogen shift): broken N2–H3; formed N1–H3; barrier 247 ± 3 kJ/mol; energy change 229 ± 3 kJ/mol

C[C@@H]1ON[C@@:2](C)([NH2:3])[NH:1][C@H]1C → C[C@H](ON[C:2](C)=[NH:3])[C@H](C)[NH2:1] (rearrangement): broken N1–C2, N3–H4; formed N1–H4; barrier 247 ± 3 kJ/mol; energy change 39 ± 3 kJ/mol

C[C@@H]1N[C@:1](C)([NH2:2])[NH:3]O[C@H]1C → C[C@@H]1N[C:1](C)=[N:3]O[C@H]1C.[NH3:2] (loss of ammonia): broken C1–N2, N3–H4; formed N2–H4; barrier 252 ± 3 kJ/mol; energy change 11 ± 3 kJ/mol

C[C@@H]1ON[C@@:2](C)([NH2:3])[NH:1][C@H]1C → C[C@@H]1ON[C:2](C)=[N:1][C@H]1C.[NH3:3] (loss of ammonia): broken N1–H4, C2–N3; formed N3–H4; barrier 273 ± 3 kJ/mol; energy change 39 ± 3 kJ/mol

FC1=CC=C=[C:1](F)[S:2]1 → FC(/C=C\C#[C:1]F)=[S:2] (ring opening): broken C1–S2; barrier 50 ± 3 kJ/mol; energy change 5 ± 2 kJ/mol

FC1=[C:1]=CC=[C:2](F)S1 → FC1=[C:1]2C=C[C:2]2(F)S1 (ring closure (ring of 4)): formed C1–C2; barrier 190 ± 2 kJ/mol; energy change 63 ± 3 kJ/mol

FC1=CC=C=[C:2]([F:1])[S:3]1 → FC1=C[CH-]C#[C:2][S+:3]1[F:1] ([1,2] shift of a group): broken F1–C2; formed F1–S3; barrier 193 ± 2 kJ/mol; energy change 160 ± 2 kJ/mol

FC1=CC=[C:3]=[C:2]([F:1])S1 → Fc1cc[c:3]([F:1])[c-:2][s+]1 ([1,2] shift of a group): broken F1–C2; formed F1–C3; barrier 241 ± 2 kJ/mol; energy change -82 ± 2 kJ/mol

FC1=C=[CH:1][CH:2]=[C:3](F)[S:4]1 → FC(C#[CH:1])=[S:4].F[C:3]#[CH:2] (retro-[4+2] cycloaddition): broken C1–C2, C3–S4; barrier 294 ± 2 kJ/mol; energy change 198 ± 2 kJ/mol

CN(O)[C:4]#[C:3]C.OCC(C=[CH2:1])=[NH:2] → CN(O)[C:4]1=[C:3](C)[NH:2]C(CO)=C[CH2:1]1 ([4+2] cycloaddition): formed C1–C4, N2–C3; barrier 115 ± 4 kJ/mol; energy change -251 ± 4 kJ/mol

C=COC1[CH:1]=[CH:2]1.N1[C:4]2([OH:3])[CH-:5][S+:6]12 → C=CO[C@@H]1[C@@H:1]([C@@H:5]2[C:4](=[O:3])N[S:6]2)[CH2:2]1 (two become one): broken O3–H7, C4–S6; formed C1–C5, C2–H7; barrier 53 ± 3 kJ/mol; energy change -313 ± 3 kJ/mol

C1=CC1O[CH:2]=[CH2:1].N1[C:4]2([OH:3])[CH-:5][S+:6]12 → C1=CC1O[C@@H:2]([CH3:1])[C@H:5]1[C:4](=[O:3])N[S:6]1 (two become one): broken O3–H7, C4–S6; formed C1–H7, C2–C5; barrier 61 ± 3 kJ/mol; energy change -218 ± 3 kJ/mol

C(=[CH2:1])[O:2][CH:3]1C=[CH:4]1.O[C:5]12[CH-][S+:6]1N2 → C([CH2:1][CH:4]1C=[CH:3]1)=[O:2].O[C:5]1=C[S:6]N1 (exchange): broken O2–C3, C5–S6; formed C1–C4; barrier 76 ± 3 kJ/mol; energy change -59 ± 3 kJ/mol

C1=CC1O[CH:2]=[CH2:1].N1[C:4]2([OH:3])[CH-:5][S+:6]12 → C1=CC1O[CH2:2][CH2:1][CH:5]1[C:4](=[O:3])N[S:6]1 (two become one): broken O3–H7, C4–S6; formed C1–C5, C2–H7; barrier 97 ± 3 kJ/mol; energy change -209 ± 3 kJ/mol

C=COC1[CH:1]=[CH:2]1.[CH-]1[S+]2NC12[OH:3] → C=COC1[CH2:1][CH:2]1[O:3]C12[CH-][S+]1N2 (addition): broken O3–H4; formed C1–H4, C2–O3; barrier 181 ± 3 kJ/mol; energy change -151 ± 3 kJ/mol

CPOOC[OH:3].F[C:1]1=C2C(C1)[S:2]2 → CPOOC[O:3][C:1]1(F)CC2[C-]1[SH+:2]2 (addition): broken O3–H4; formed C1–O3, S2–H4; barrier 101 ± 4 kJ/mol; energy change -37 ± 4 kJ/mol

NO[C:1]1(C(=O)O)N=[CH:2]1 → NO[CH:1]([N+]#[C-:2])C(=O)O (rearrangement): broken C1–C2, C2–H3; formed C1–H3; barrier 177 ± 2 kJ/mol; energy change -46 ± 2 kJ/mol

O=C(O)C1(O[NH2:1])C=[N:2]1 → O=C(O)C1(O[NH-:1])C=[NH+:2]1 ([1,4] hydrogen shift): broken N1–H3; formed N2–H3; barrier 251 ± 9 kJ/mol; energy change 234 ± 9 kJ/mol

O=C(O)[C:3]1([O:2][NH2:1])C=[N:4]1 → O=C(O)[C:3]1=C[NH:4]1.[NH:1]=[O:2] (fragmentation): broken N1–H5, O2–C3; formed N4–H5; barrier 272 ± 2 kJ/mol; energy change 264 ± 9 kJ/mol

NO[C:1]1([C:2](=O)[OH:3])C=N1 → NO[CH:1]1C=N1.O=[C:2]=[O:3] (loss of carbon dioxide): broken C1–C2, O3–H4; formed C1–H4; barrier 325 ± 2 kJ/mol; energy change -23 ± 2 kJ/mol